Calculated reactions, lowest barriers found (gas phase, electronic energies; reactants and products apart; closed-shell steps only)

{
 "reactant": "C=C=CB(O)O.CN=[N+]=[N-]",
 "reactions_kcal_mol": [
  {
   "product": "C=C1C(B(O)O)N=NN1C",
   "barrier": 18.5,
   "reaction_energy": -40.1,
   "error": 0.7,
   "type": "[3+2] cycloaddition"
  },
  {
   "product": "CN1N=NC/C1=C\\B(O)O",
   "barrier": 19.8,
   "reaction_energy": -45.4,
   "error": 0.7,
   "type": "[3+2] cycloaddition"
  },
  {
   "product": "CN1C/C(=C/B(O)O)N=N1",
   "barrier": 21.9,
   "reaction_energy": -44.3,
   "error": 0.7,
   "type": "[3+2] cycloaddition"
  }
 ]
}
{
 "reactant": "C=C=CSC.COO",
 "reactions_kcal_mol": [
  {
   "product": "C=C=CS(C)=O.CO",
   "barrier": 28.8,
   "reaction_energy": -41.4,
   "error": 0.6
  }
 ]
}
{
 "reactant": "C=C=C.COO",
 "reactions_kcal_mol": [
  {
   "product": "C=CCOOC",
   "barrier": 54.5,
   "reaction_energy": -28.6,
   "error": 0.3,
   "type": "addition"
  }
 ]
}
{
 "reactant": "C=C=CC(=O)OC.C=COC",
 "reactions_kcal_mol": [
  {
   "product": "COC(=O)C#CCC(C)OC",
   "barrier": 40.6,
   "reaction_energy": -19.2,
   "error": 0.5,
   "type": "addition"
  }
 ]
}
{
 "reactant": "C=C=CCC(C)=O.C=COC",
 "reactions_kcal_mol": [
  {
   "product": "C=C(/C=C/C(C)=O)C(C)OC",
   "barrier": 32.9,
   "reaction_energy": -40.5,
   "error": 0.5,
   "type": "addition"
  }
 ]
}
{
 "reactant": "C=C=Cc1ccc(N)cc1.C=COC",
 "reactions_kcal_mol": [
  {
   "product": "C=C1C=C2C=CC(N)=C[C@@H]2[C@@H](OC)C1",
   "barrier": 26.8,
   "reaction_energy": -29.4,
   "error": 1.0,
   "type": "[4+2] cycloaddition"
  }
 ]
}